Easiest reactions found, calculated (gas phase, electronic energies; products apart; from a machine-learned potential, ±2 kJ/mol)

CC(C)C(O)OCF
* C=O.CC(C)C=O.F, barrier 146 kJ/mol, energy change +115 kJ/mol
* CC(C)C=O.OCF, barrier 202 kJ/mol, energy change +68 kJ/mol
* CC(C)=COCF.O, barrier 298 kJ/mol, energy change +77 kJ/mol  (loss of water)
* C[C@@H](O)[C@@H](C)OCF, barrier 450 kJ/mol, energy change +21 kJ/mol